Computed reactions and their energies (gas phase, no zero-point energy; closed-shell steps only; machine-learned potential, ±0.7 kcal/mol)

reaction, reaction energy (kcal/mol)
C=C(CC#N)CN/C=C/C>>C=C1CC(=N)N(/C=C/C)C1,-9.2
C=C(CC#N)CN/C=C/C>>C=C(CC#N)C/N=C/CC,-3.8
C=C(CC#N)CN/C=C/C>>C=C(CN/C=C/C)C1C=N1,44.3
C=C(CC#N)CN/C=C/C>>C=C1CN=CC(C)C(=N)C1,-1.6
C/C=C(\CC(C)C)OCC#N>>C=C=NC(C)C(=O)CC(C)C,4.8